Calculated reactions, lowest barriers found (gas phase, no zero-point energy; reactants and products apart; machine-learned potential, ±2 kJ/mol)

Reactant: N.O=C=CCC=O
Product: [NH3+]C1CC=C([O-])O1
Reaction energy: +44 kJ/mol
Barrier: 53 kJ/mol

Reactant: N.O=C=CCC=O
Product: N/C(O)=C\CC=O
Reaction energy: -73 kJ/mol
Barrier: 116 kJ/mol

Reactant: N.O=C=CCC=O
Product: NC(O)CC=C=O
Reaction energy: -46 kJ/mol
Barrier: 130 kJ/mol

Reactant: N.O=C=CCC=O
Product: NC(=O)CCC=O
Reaction energy: -166 kJ/mol
Barrier: 158 kJ/mol

Reactant: Br.O=C=CCS
Product: O=C(Br)CCS
Reaction energy: -130 kJ/mol
Barrier: 48 kJ/mol

Reactant: Br.O=C=CCS
Product: O/C(Br)=C/CS
Reaction energy: -48 kJ/mol
Barrier: 142 kJ/mol

Reactant: Br.O=C=CCS
Product: O/C(Br)=C\CS
Reaction energy: -51 kJ/mol
Barrier: 148 kJ/mol

Reactant: CC(=C=O)C(F)F
Product: C/C(=C\F)C(=O)F
Reaction energy: -62 kJ/mol
Barrier: 177 kJ/mol

Reactant: CC(=C=O)C(F)F
Product: C=C(C=O)C(F)F
Reaction energy: +2 kJ/mol
Barrier: 315 kJ/mol

Reactant: CC(=C=O)C(F)F
Product: O=C1CC1C(F)F
Reaction energy: +86 kJ/mol
Barrier: 319 kJ/mol

Reactant: CC(=C=O)C(F)F
Product: OC1=C(C(F)F)C1
Reaction energy: +179 kJ/mol
Barrier: 421 kJ/mol

Reactant: CC(=C=O)C(F)F
Product: CF.O=C=C=CF
Reaction energy: +186 kJ/mol
Barrier: 446 kJ/mol